Computed activation energies (electronic energies, gas phase; relative to separate molecules; closed-shell steps only)

**CCC1(CF)ON=CC=C1C**
→ CC/C(CF)=C(C)/C=C\N=O: activation energy 36.7 ± 0.8 kcal/mol  (ring opening)
→ C=C.CC1=C(CF)ON=CC1: activation energy 62.7 ± 0.8 kcal/mol  (loss of ethylene)
→ CCN1C=CC(C)=C(CF)O1: activation energy 67.8 ± 2.2 kcal/mol  ([1,5] shift of a group)
→ CCC1(CF)OC(=N)C=C1C: activation energy 85.9 ± 0.8 kcal/mol


**C=[C-][n+]1nc(N=C)ns1**
→ C=NC1=NSN2[C]CN12: activation energy 45.5 ± 0.8 kcal/mol  (ring closure (ring of 4))


**COC(CB(O)O)(NC(C)=O)OC**
→ CO.COC1=NC(C)=[O+][B-](O)(O)C1: activation energy 52.8 ± 0.9 kcal/mol  (loss of methanol)
→ CO.CO/C(=C\B(O)O)NC(C)=O: activation energy 62.3 ± 0.9 kcal/mol  (loss of methanol)
→ C=C(O)NC(CB(O)O)(OC)OC: activation energy 73.3 ± 0.9 kcal/mol  ([1,3] hydrogen shift)
→ C=C=O.COC(N)(CB(O)O)OC: activation energy 76.4 ± 0.9 kcal/mol  (loss of ketene)
→ C.COC(CB(O)O)(N=C=O)OC: activation energy 93.5 ± 0.9 kcal/mol  (loss of methane)


**C=C1OC(C)(ON)NN1C**
→ C=C1OC(C)=NN1C.[NH3+][O-]: activation energy 28.3 ± 0.7 kcal/mol
→ CC(=O)N(C)/N=C(\C)ON: activation energy 50.6 ± 0.8 kcal/mol
→ CN1N[C@@]2(C)ON[C@]1(C)O2: activation energy 56.6 ± 0.7 kcal/mol


**CCC(CC(C)=O)(OC)OC**
→ CC/C(=C\C(C)=O)OC.CO: activation energy 63.9 ± 0.4 kcal/mol  (loss of methanol)
→ [CH]O[C@@](CC)(C[C@@H](C)O)OC: activation energy 77.2 ± 0.5 kcal/mol
→ C=O.CCC(CC(C)=O)OC: activation energy 84.8 ± 0.5 kcal/mol  (loss of formaldehyde)
→ C.CCC(C=C=O)(OC)OC: activation energy 96.4 ± 0.4 kcal/mol  (loss of methane)
→ C.COC1(OC)CCC(=O)C1: activation energy 96.9 ± 0.5 kcal/mol  (loss of methane)
→ COC(OC)C(C)CC(C)=O: activation energy 104.4 ± 0.5 kcal/mol


**COC(C)([SiH3])OC**
→ CO[SiH2]C(C)OC: activation energy 33.5 ± 0.5 kcal/mol
→ CO.COC(C)=[SiH2]: activation energy 63.7 ± 0.5 kcal/mol  (loss of methanol)
→ CC(=O)[SiH3].COC: activation energy 76.5 ± 0.5 kcal/mol
→ COC1(C)OC[SiH2]1.[H][H]: activation energy 81.9 ± 0.5 kcal/mol  (loss of hydrogen)
→ COC1(OC)C[SiH2]1.[H][H]: activation energy 93.3 ± 0.5 kcal/mol  (loss of hydrogen)


**COC(CCl)(Cc1ccc(C)cc1)OC**
→ CCl.COC(=Cc1ccc(C)cc1)OC: activation energy 109.7 ± 1.1 kcal/mol  (loss of chloromethane)


**CC1(C)S[C@@H]2C=C[C@@H]21**
→ CC1(C)C=CC=CS1: activation energy 42.1 ± 2.1 kcal/mol  (ring opening)
→ CC(C)=C/C=C\C=S: activation energy 49.2 ± 0.6 kcal/mol
→ C=C(C)SC1C=CC1: activation energy 56.0 ± 0.6 kcal/mol
→ C1=CC=C1.CC(C)=S: activation energy 62.7 ± 0.7 kcal/mol  (retro-[4+2] cycloaddition)
→ CC(=S)[C@@H]1C=C[C@@H]1C: activation energy 78.2 ± 0.6 kcal/mol


**C=CONSC.N=NC(S)CO**
→ CSNOC(C)N/N=C(\S)CO: activation energy 32.4 ± 0.8 kcal/mol  (addition)
→ CSNOC(C)N/N=C(/S)CO: activation energy 36.3 ± 0.9 kcal/mol  (addition)


**N=C1CC(Cl)([SiH](N)S)C1**
→ N[C@]12C[C@](Cl)(C1)[Si@@H](S)N2: activation energy 53.5 ± 0.6 kcal/mol
→ N=C1CC(Cl)C1.N[SiH]=S: activation energy 53.6 ± 0.6 kcal/mol
→ C=C(Cl)[SiH](N)S.C=C=N: activation energy 55.9 ± 0.6 kcal/mol  (retro-[2+2] cycloaddition)
→ N[Si]1(S)[NH2+][C-]2CC1(Cl)C2: activation energy 62.8 ± 2.1 kcal/mol
→ C[C@@]1(Cl)CC(=N)S[Si@H]1N: activation energy 64.4 ± 0.7 kcal/mol
→ NC1=C[C@@](Cl)([Si@H](N)S)C1: activation energy 80.1 ± 0.6 kcal/mol  ([1,3] hydrogen shift)
→ C[C@@](Cl)(CC#N)[Si@H](N)S: activation energy 83.2 ± 0.7 kcal/mol
→ C[C@@](Cl)(CC#N)[Si@@H](N)S: activation energy 84.0 ± 0.7 kcal/mol


**CC1CNNC(Br)=N1**
→ C/C=N/C(=N)Br.C=N: activation energy 44.2 ± 0.6 kcal/mol  (retro-[4+2] cycloaddition)
→ Br.CC1CNN=C=N1: activation energy 54.9 ± 0.6 kcal/mol  (loss of hydrogen bromide)
→ CC(C=N)NC(=N)Br: activation energy 67.0 ± 0.6 kcal/mol
→ C=CCNNC(=N)Br: activation energy 73.2 ± 0.6 kcal/mol
→ CC1=N[C-](Br)N[NH2+]C1: activation energy 84.2 ± 0.6 kcal/mol  (hydrogen shift)


**COC(C)(OC)c1ccc(C)cc1**
→ C=O.COC(C)c1ccc(C)cc1: activation energy 78.0 ± 0.5 kcal/mol  (loss of formaldehyde)